Hydrogen transfer between molecules, calculated reaction energy and barrier (gas phase, no zero-point energy; relative to separate molecules; products in contact; from a machine-learned potential)

(reaction energy, barrier; kcal/mol)
CS(=O)C1CO1.[CH2-][S+](C)C → C/S([O-])=C1\CO1.C[S+](C)C: 10.1 ± 0.7, 19.9 ± 0.7
FCC1=C2NC12.O=C1CN=CN1 → FC[C@@H]1C2=[NH+][C@H]21.[O-]c1cnc[nH]1: 27.0 ± 2.2, 30.5 ± 0.8
CS(=O)C1CO1.[CH2-][S+](C)C → C/S([O-])=C1/CO1.C[S+](C)C: 19.7 ± 0.7, 22.2 ± 0.7
CNC1=CSC1.CNN=C1CC1 → C/N=C1\C=[S+]C1.CN[N-]C1CC1: 15.4 ± 2.2, 27.8 ± 2.2